[1,3] hydrogen shift, calculated barrier and reaction energy (gas phase, electronic energies; closed-shell steps only)

barrier, reaction energy in kJ/mol
CC1(C#CO)NCNC1=O → CC1(C#CO)NCN=C1O: 227 ± 3, +43 ± 3
CC(O)COC(N)=S → CC(O)COC(=N)S: 184 ± 2, +59 ± 2
CC1=C=C(N)PCN1 → CC1=CC(=N)PCN1: 139 ± 2, -148 ± 2
NC(O)=C=C(C=O)C(=S)S → [NH-]C([OH2+])=C=C(C=O)C(=S)S: 242 ± 3, +192 ± 3
CS[C@@H]1[C@@H](P)[C@]1(N)C(P)=S → CS[C@@H]1[C@@H](P)[C@]1(N)C(=P)S: 147 ± 3, -3 ± 3
CCC(=O)C1=NNSC1C → C/C=C(\O)C1=NNSC1C: 313 ± 3, +29 ± 3
CC1CCC(=O)SC1=S → CC1=C(S)SC(=O)CC1: 247 ± 3, +14 ± 3
C[SiH](N)Cl → [CH2-][SiH]([NH3+])Cl: 291 ± 1, +239 ± 1
C=C(O)C1(C)CC1=O → CC(=O)C1(C)CC1=O: 233 ± 1, -54 ± 1